[R]CC(=O)F (loss of hydrogen fluoride): calculated barriers for 54 substituents R (electronic energies, gas phase; products apart; closed-shell steps only; lowest routes found)

R = methylsulfinyl: CS(=O)CC(=O)F → CS(=O)C=C=O.F

| R | barrier (kJ/mol) | reaction energy (kJ/mol) |
|---|---|---|
| silyl | 233 ± 2 | +98 ± 2 |
| ethynyl | 255 ± 2 | +116 ± 2 |
| methyl | 263 ± 2 | +139 ± 2 |
| methylsulfonyl | 260 ± 2 | +111 ± 2 |
| H | 258 ± 1 | +133 ± 1 |
| dimethylphosphino | 235 ± 2 | +108 ± 2 |
| cyano | 259 ± 2 | +111 ± 2 |
| methylthio | 253 ± 2 | +122 ± 2 |
| 4-pyridyl | 253 ± 3 | +112 ± 3 |
| propynyl | 254 ± 2 | +118 ± 2 |
| 2-furyl | 256 ± 3 | +120 ± 3 |
| tert-butyl | 253 ± 2 | +133 ± 2 |
| 2-oxopropyl | 271 ± 2 | +138 ± 2 |
| methoxymethyl | 261 ± 2 | +132 ± 2 |
| fluoro | 286 ± 2 | +178 ± 1 |
| difluoromethyl | 263 ± 2 | +130 ± 2 |
| trifluoromethyl | 265 ± 2 | +126 ± 2 |
| acetyl | 241 ± 2 | +96 ± 2 |
| vinyl | 255 ± 2 | +116 ± 2 |
| hydroxy | 279 ± 1 | +181 ± 1 |
| fluoromethyl | 254 ± 2 | +129 ± 2 |
| chloromethyl | 259 ± 2 | +134 ± 2 |
| trimethylsilyl | 223 ± 2 | +105 ± 2 |
| formyl | 241 ± 2 | +93 ± 2 |
| propargyl | 262 ± 2 | +141 ± 2 |
| dihydroxyboryl | 229 ± 2 | +88 ± 2 |
| chloro | 268 ± 1 | +146 ± 2 |
| nitro | 257 ± 2 | +115 ± 2 |
| carbamoyl | 253 ± 2 | +115 ± 2 |
| bromo | 263 ± 1 | +140 ± 2 |
| cyanomethyl | 275 ± 2 | +141 ± 2 |
| 4-chlorophenyl | 252 ± 3 | +117 ± 3 |
| trifluoromethoxy | 276 ± 3 | +173 ± 3 |
| benzyl | 262 ± 3 | +138 ± 3 |
| isopropyl | 257 ± 2 | +136 ± 2 |
| methoxy | 275 ± 2 | +169 ± 2 |
| 4-(trifluoromethyl)phenyl | 253 ± 4 | +114 ± 4 |
| hydroxymethyl | 270 ± 2 | +139 ± 2 |
| methoxycarbonyl | 246 ± 2 | +100 ± 2 |
| allyl | 256 ± 2 | +137 ± 2 |
| isopropenyl | 254 ± 2 | +116 ± 2 |
| amino | 269 ± 1 | +152 ± 2 |
| acetoxy | 281 ± 2 | +160 ± 2 |
| 4-methoxyphenyl | 253 ± 4 | +120 ± 4 |
| oxiranyl | 257 ± 2 | +131 ± 2 |
| carboxy | 245 ± 2 | +97 ± 2 |
| methylsulfinyl | 250 ± 2 | +117 ± 2 |
| 2-hydroxyethyl | 269 ± 2 | +136 ± 2 |
| cyclobutyl | 259 ± 2 | +134 ± 2 |
| ethyl | 260 ± 2 | +138 ± 2 |
| cyclopropyl | 253 ± 2 | +133 ± 2 |
| phenoxy | 271 ± 3 | +161 ± 3 |
| 2-thienyl | 253 ± 3 | +122 ± 3 |
| mercapto | 253 ± 2 | +121 ± 2 |